Computed reactions and their energies (gas phase, no zero-point energy; reactants and products apart)

reaction, reaction energy (kcal/mol)
C/C=C\C(C)=C=C(C)CC>>C=C/C=C(C)\C=C(\C)CC  -12.7 ± 0.4
C#CC(S)C=C.N/C(O)=C/CS>>C#CC(S)C=C.N=C(O)CCS  -10.0 ± 0.8
C#CC(S)C=C.N/C(O)=C/CS>>C=C[C@@H](S)/C=C/[C@@H](CS)C(=N)O  -47.0 ± 0.8
C#CC(S)C=C.N/C(O)=C/CS>>C#C[C@@H](S)[C@@H](C)SC/C=C(/N)O  -24.8 ± 0.8